Calculated reactions, lowest barriers found (gas phase, electronic energies; reactants and products apart)

product, barrier, reaction energy (kcal/mol)

C=C=CC(C)F.CC(=S)N=S
C/C([S-])=N/[S+]1C/C1=C\C(C)F	-2.4 ± 2.1	-27.1 ± 2.1
C/C([S-])=N/[S+]1C/C1=C/C(C)F	-1.1 ± 2.1	-27.9 ± 2.1
C=C=CC(C)(F)S/N=C(/C)S	20.4 ± 2.1	-42.4 ± 2.1

---

N=C(N=O)N=C1SS1
O=Nc1nc(=S)s[nH]1	28.2 ± 0.6	-17.9 ± 0.6
N1=C(N=C2SS2)NO1	51.4 ± 2.1	26.8 ± 0.6

---

CC(S)C(=N)S.CO/N=C(/C)Cl
CONC(C)(Cl)N/C(S)=C(/C)S	43.7 ± 0.9	-3.4 ± 0.8

---

C[C@H](Cl)[C@@H](C)P
C=CC(C)P.Cl	49.5 ± 0.4	20.5 ± 0.4
C/C=C(/C)P.Cl	54.1 ± 0.4	17.9 ± 0.4
CC(C)C(P)Cl	70.3 ± 0.4	1.6 ± 0.4